Calculated relative energies of isomers, kcal/mol (electronic energies, gas phase; best shapes found)

C=N/C(C(=O)O)=C(/S)NC  0.0
C/N=C(S)/C(=N\C)C(=O)O  4.9 ± 0.7
C/N=C1\C(=S)N(C)C1(O)O  11.2 ± 0.7
C/N=C1/C(=O)OC1(S)NC  14.7 ± 0.7

C=C([O-])CS  0.0
C=C(O)[CH-]S  24.4 ± 0.3
[CH-]=C(O)CS  43.6 ± 0.3

CCC(C)(NC)NC(C)=O  0.0
CCC(C)(NC)NCC=O  26.6 ± 0.7
CCC(C)(/N=C/OC)NC  27.6 ± 0.7
CCC(C)(/N=C/CO)NC  27.9 ± 0.7
CC[C@@](C)(NC)N[C@H]1CO1  42.9 ± 0.7

CC(=O)O/C=C(/C)[O-]  0.0
C=C([O-])OCC(C)=O  2.1 ± 0.3
C=C([O-])O/C=C(/C)O  8.1 ± 0.3
[CH2-]/C(O)=C/OC(C)=O  31.4 ± 0.3
C=C(O)O/C=C(/C)[O-]  33.7 ± 0.3
CC(=O)O/[C-]=C(/C)O  36.2 ± 0.3

O=C=C=C1SCC=C1O  0.0
O=C=C=C1SCCC1=O  0.6 ± 0.6
O=CC#CC(=O)CC=S  33.0 ± 0.6
[O-]C1=CC[S+]=C1C#CO  47.9 ± 2.1

O=C(F)OC1CC(Br)=C1Cl  0.0
C=C/C(Cl)=C(/Br)OC(=O)F  1.5 ± 0.7
O=C(F)OC1(Br)CC=C1Cl  2.8 ± 0.7
F[C@H]1O[C@]2(Br)C=C[C@]2(Cl)O1  16.0 ± 0.8
O[C@@]1(F)O[C@@]2(Br)C=C[C@@]12Cl  26.5 ± 0.7

O=C1CC[C@@H]2NC[C@H]2CS1  0.0
C=C1NCC1CSC(C)=O  5.2 ± 0.7
C=C(O)SCC1CCC1=N  13.7 ± 0.7
OC1CCC2=C(CN2)CS1  15.8 ± 0.7
C=C(O)SCC1CNC1=C  24.6 ± 0.7

CS[C@@H]1COC[C@@H]1O  0.0
C=C(O)C(CO)SC  2.7 ± 0.6
C=C(SC)C(O)CO  8.3 ± 0.6
COCC(C=O)SC  10.1 ± 0.6
CSCCOCC=O  11.2 ± 0.6
CO[C@H]1COC[C@H]1S  11.9 ± 0.6

C=C(C)/C=C(/C)[O-]  0.0
C=C(C)[CH-]C(=C)O  29.4 ± 0.3
CC1=C[C-](C)CO1  44.0 ± 2.0
C=[C-]/C=C(/C)OC  67.6 ± 0.4

C[Si@@H]1C[C@H]1C(=O)SS  0.0
C[SiH]1C/C1=C(/O)SS  23.9 ± 0.6
C/[SiH]=C/C=C(\O)SS  26.5 ± 0.6
C[Si@@H]1C[C@H]1C(=S)OS  28.0 ± 0.6
C=[SiH]C/C=C(/O)SS  33.9 ± 0.6